Calculated reactions, lowest barriers found (gas phase, electronic energies; products apart; closed-shell steps only; ±0.6 kcal/mol)

From [NH2+]=Cc1ccco1

| product | reaction energy (kcal/mol) | barrier (kcal/mol) | kind |
|---|---|---|---|
| NC#C/C=C\C=[OH+] | 48.6 | 85.4 |  |
| N=CC1C=CC=[O+]1 | 38.3 | 92.2 |  |
| [NH2+]=CC=C=CC=O | 40.0 | 96.4 |  |
| [NH2+]=CC#CCC=O | 44.9 | 101.4 |  |
| [NH2+]=C=C1C=CCO1 | 46.1 | 110.0 | [1,5] hydrogen shift |

* * *

From CC1(C)CCCC(F)C1

| product | reaction energy (kcal/mol) | barrier (kcal/mol) | kind |
|---|---|---|---|
| CC1(C)C=CCCC1.F | 15.1 | 60.8 | loss of hydrogen fluoride |
| CC1(C)CC=CCC1.F | 14.5 | 62.8 | loss of hydrogen fluoride |
| CC1(C)CCCCC1F | 0.2 | 82.6 |  |
| C[C@@]12CCC[C@@H](C1)C2.F | 24.2 | 89.7 | loss of hydrogen fluoride |

* * *

From CC(Cl)CC1CC=CC1

| product | reaction energy (kcal/mol) | barrier (kcal/mol) | kind |
|---|---|---|---|
| C=CCC1CC=CC1.Cl | 21.9 | 54.9 | loss of hydrogen chloride |
| C/C=C/C1CC=CC1.Cl | 19.7 | 55.8 | loss of hydrogen chloride |
| C/C=C\C1CC=CC1.Cl | 20.9 | 61.4 | loss of hydrogen chloride |